Easiest reactions found, calculated (gas phase, electronic energies; reactants and products apart; machine-learned potential)

Reactant: C=CCCC(=O)NCCl
Product: C=CCCC(=O)N=C.Cl
Reaction energy: 27 ± 1 kcal/mol
Barrier: 39 ± 1 kcal/mol

Reactant: C=CCCC(=O)NCCl
Product: OC1(NCCl)CC=CC1
Reaction energy: 9 ± 1 kcal/mol
Barrier: 66 ± 1 kcal/mol

Reactant: C=CCCC(=O)NCCl
Product: C=CC/C=C(\O)NCCl
Reaction energy: 22 ± 1 kcal/mol
Barrier: 72 ± 1 kcal/mol

Reactant: C=CCCC(=O)NCCl
Product: CC1CC=C(NCCl)O1
Reaction energy: 9 ± 1 kcal/mol
Barrier: 74 ± 1 kcal/mol

Reactant: C=CCCC(=O)NCCl
Product: O=C1CCCCN1CCl
Reaction energy: -16 ± 1 kcal/mol
Barrier: 78 ± 1 kcal/mol

Reactant: C=CCCC(=O)NCCl
Product: C=CCC.O=C=NCCl
Reaction energy: 21 ± 1 kcal/mol
Barrier: 88 ± 1 kcal/mol


Reactant: O=C1C=PC1.O=NSC1=NC1
Product: C=C(SN=O)N1C2C(=O)CP21
Reaction energy: -42 ± 1 kcal/mol
Barrier: 36 ± 2 kcal/mol

Reactant: O=C1C=PC1.O=NSC1=NC1
Product: C=PCC(=O)C1N=C1SN=O
Reaction energy: -20 ± 1 kcal/mol
Barrier: 79 ± 1 kcal/mol